[R]NC(=O)NCN ([1,3] hydrogen shift): calculated barriers against R (electronic energies, gas phase; closed-shell steps only; lowest routes found; from a machine-learned potential, ±0.6 kcal/mol)

R = methoxycarbonyl: COC(=O)NC(=O)NCN → CO/C([O-])=N/C(=O)[NH2+]CN

barrier, reaction energy (kcal/mol)
R = cyano, 43.9, 20.1
R = methylsulfinyl, 46.7, 25.3
R = difluoromethyl, 48.1, 27.1
R = trifluoromethoxy, 48.9, 25.7
R = chloromethyl, 49.4, 30.2
R = H, 50.3, 31.7
R = fluoromethyl, 51.1, 33.1
R = dihydroxyboryl, 55.1, 37.6
R = methoxycarbonyl, 57.3, 31.3